Calculated reactions, lowest barriers found (gas phase, no zero-point energy; ±0.7 kcal/mol)

reaction, barrier, reaction energy (kcal/mol)
C=CC(=O)[C@]1(C)O[C@@H]1NN>>C=CC(=O)C(C)(O)/C=N/N,25.4,-22.3
C=CC(=O)[C@]1(C)O[C@@H]1NN>>C[C@@]12O[C@@H]1NNCCC2=O,48.6,-16.7
C=CC(=O)[C@]1(C)O[C@@H]1NN>>C[C@H]1C(=O)[C@]2(C)O[C@@H]2N1N,57.2,-18.6
C=CC(=O)[C@]1(C)O[C@@H]1NN>>C=CC(=O)C(=C)C(O)NN,64.2,-11.6
C=CC(=O)[C@]1(C)O[C@@H]1NN>>C=CC(=O)C1(C)O[C-]1N[NH3+],67.0,65.5